Calculated reactions and barriers (gas phase, no zero-point energy; products apart)

C#C/[C:1](C)=C(\F)[S:2][CH2:3][CH3:4]>>C#C[CH:1](C)C(F)=[S:2].[CH2:3]=[CH2:4]
broken S2–C3, C4–H5; formed C1–H5
Ea = 47.1 ± 0.7 kcal/mol; ΔE = +23.4 ± 0.6 kcal/mol

C#C/[C:1](C)=[C:2](\F)[S:3][CH2:4]C>>C#C[C@:1]1(C)[C@@:2](F)([CH2:4]C)[S:3]1
broken S3–C4; formed C1–S3, C2–C4
Ea = 62.9 ± 2.1 kcal/mol; ΔE = -1.6 ± 0.6 kcal/mol

C#C/C(C)=[C:1](\[F:2])[S:3][CH2:4]C>>C#CC(C)=[C:1]=[S:3].C[CH2:4][F:2]
broken C1–F2, S3–C4; formed F2–C4
Ea = 72.9 ± 0.6 kcal/mol; ΔE = +24.1 ± 0.6 kcal/mol

C/C(C#[CH:1])=[C:2](/F)S[CH2:3]C>>CC(=C=[CH2:1])[C@@:2]1(F)S[C@H:3]1C
broken C3–H4; formed C1–H4, C2–C3
Ea = 79.8 ± 0.7 kcal/mol; ΔE = -3.9 ± 0.6 kcal/mol

C=[C:1]=C(Br)[C:2](C)(C)[CH:3]=[NH:4]>>C=[CH:1]C(Br)=[C:2](C)C.[CH:3]#[N:4]
broken C2–C3, N4–H5; formed C1–H5
Ea = 37.1 ± 0.6 kcal/mol; ΔE = -6.2 ± 0.7 kcal/mol

C[C:3](C)(C=[NH:4])[C:2](Br)=C=[CH2:1]>>C[C:3](C)=C[NH:4][CH2:1]C#[C:2]Br
broken C2–C3; formed C1–N4
Ea = 46.7 ± 0.6 kcal/mol; ΔE = +16.2 ± 0.7 kcal/mol

CC(C)([C:2](Br)=C=[CH2:1])[CH:3]=[NH:4]>>CC1(C)[C@@:2](Br)(C#[CH:1])[C@@H:3]1[NH2:4]
broken C1–H5; formed C2–C3, N4–H5
Ea = 61.2 ± 0.6 kcal/mol; ΔE = +12.6 ± 0.6 kcal/mol

C[C:3](C=N)([C:2](Br)=C=[CH2:1])[CH3:4]>>Br[C:2]#C[CH3:1].C[C:3](C=N)=[CH2:4]
broken C2–C3, C4–H5; formed C1–H5
Ea = 61.3 ± 0.7 kcal/mol; ΔE = +25.7 ± 0.7 kcal/mol

C[C:3](C)([C:2](Br)=C=[CH2:1])[CH:4]=N>>Br[C:2]#C[CH3:1].C[C:3](C)=[C:4]=N
broken C2–C3, C4–H5; formed C1–H5
Ea = 76.8 ± 0.6 kcal/mol; ΔE = +35.3 ± 0.6 kcal/mol

B/[CH:1]=C\[N:2](C)[O:3]C(ON)=[CH2:4]>>B[CH:1](/C=[N:2]\C)[CH2:4]C(ON)=[O:3]
broken N2–O3; formed C1–C4
Ea = 18.3 ± 0.7 kcal/mol; ΔE = -63.6 ± 0.7 kcal/mol